Easiest reactions found, calculated (gas phase, no zero-point energy; reactants and products apart; closed-shell steps only; from a machine-learned potential)

From C=CO.O=C(O)/C=C/CCl
  OC1=C[C@H](CCl)C[C@@H](O)O1   ΔE = -0.75 ± 0.03 eV   activation energy 1.20 ± 0.03 eV  ([4+2] cycloaddition)
  O=CCC(CCCl)C(=O)O   ΔE = -1.36 ± 0.03 eV   activation energy 1.23 ± 0.03 eV  (addition)
  C=COC(C=C(O)O)CCl   ΔE = +0.45 ± 0.03 eV   activation energy 1.34 ± 0.03 eV  (addition)
  C[C@H](O)[C@@H](/C=C/Cl)C(=O)O   ΔE = -0.92 ± 0.03 eV   activation energy 1.50 ± 0.03 eV  (addition)
  O=C(O)C(/C=C\Cl)CCO   ΔE = -0.88 ± 0.03 eV   activation energy 1.73 ± 0.03 eV  (addition)

From COC/C=C/CCl.O=[O+][O-]
  COC[C@H]1OOO[C@@H]1CCl   ΔE = -2.53 ± 0.03 eV   activation energy 0.15 ± 0.03 eV  ([3+2] cycloaddition)

From C#[N+][O-].COC(=O)/C=C\CCl
  COC(=O)[C@H]1C=NO[C@H]1CCl   ΔE = -1.90 ± 0.03 eV   activation energy 0.48 ± 0.03 eV  ([3+2] cycloaddition)
  COC1(/C=C\CCl)OC=NO1   ΔE = -0.93 ± 0.03 eV   activation energy 1.01 ± 0.03 eV  ([3+2] cycloaddition)
  C=[N+]([O-])C(/C=C/Cl)C(=O)OC   ΔE = -0.61 ± 0.03 eV   activation energy 1.61 ± 0.03 eV  (addition)
  CO/C=N\OC(=O)/C=C\CCl   ΔE = -0.89 ± 0.03 eV   activation energy 1.69 ± 0.03 eV
  CO/C(O)=C\C=C\Cl.[C-]#[N+]O   ΔE = +1.66 ± 0.03 eV   activation energy 2.14 ± 0.03 eV
  C#N.COC(=O)[C@H]1O[C@H]1CCl   ΔE = -1.59 ± 0.03 eV   activation energy 2.21 ± 0.04 eV

From C/N=C(\F)CO.CSC(=O)CCl
  CNC(F)(CO)O/C(=C\Cl)SC   ΔE = +0.37 ± 0.04 eV   activation energy 1.75 ± 0.04 eV  (addition)
  C/N=C(\F)COC(O)(CCl)SC   ΔE = -0.04 ± 0.04 eV   activation energy 1.86 ± 0.04 eV  (addition)
  C=N[C@](F)(CO)O[C@@H](CCl)SC   ΔE = +0.25 ± 0.04 eV   activation energy 2.01 ± 0.04 eV  (addition)
  C=N[C@](F)(CO)[C@@](O)(CCl)SC   ΔE = +0.06 ± 0.04 eV   activation energy 2.02 ± 0.04 eV  (addition)
  C=N[C@](F)(CO)[C@](O)(CCl)SC   ΔE = +0.15 ± 0.04 eV   activation energy 2.20 ± 0.04 eV  (addition)
  CSC(CCl)ON(C)/C(F)=C\O   ΔE = +2.05 ± 0.04 eV   activation energy 2.82 ± 0.04 eV  (addition)
  CSC(O)(CCl)C/N=C(\F)CO   ΔE = -0.34 ± 0.04 eV   activation energy 3.48 ± 0.04 eV  (addition)

From CC/C(CS)=C(\C)CF
  C=C(CC)/C(C)=C/F.S   ΔE = +0.69 ± 0.03 eV   activation energy 2.26 ± 0.03 eV  (loss of hydrogen sulfide)
  CC[C@]1([C@H](C)CF)CS1   ΔE = -0.21 ± 0.03 eV   activation energy 2.40 ± 0.03 eV
  C=C(C)/C(=C\C)CS.F   ΔE = +0.46 ± 0.03 eV   activation energy 3.21 ± 0.03 eV  (loss of hydrogen fluoride)
  C=S.CC/C=C(\C)CF   ΔE = +1.16 ± 0.03 eV   activation energy 3.43 ± 0.03 eV

From CP(C)/C=C/CCl.NN
  CP(C)CC(CCl)NN   ΔE = -0.97 ± 0.03 eV   activation energy 2.08 ± 0.03 eV  (addition)
  CP(C)C(CCCl)NN   ΔE = -0.84 ± 0.03 eV   activation energy 2.09 ± 0.09 eV  (addition)